Calculated reactions, lowest barriers found (electronic energies, gas phase; reactants and products apart; machine-learned potential, ±2 kcal/mol)

N=C(O)N=S.NC(N)(O)N=O
→ NC(=O)N=S.NC(N)(O)N=O: barrier 8.2 kcal/mol; reaction energy -14.4 kcal/mol  (hydrogen shift, carried by another molecule)